Computed activation energies (electronic energies, gas phase; relative to separate molecules; from a machine-learned potential, ±0.5 kcal/mol)

{
  "reactant": "C=CO.N#CCO",
  "reactions_kcal_mol": [
    {
      "product": "N=C(CO)CC=O",
      "barrier": 22.7,
      "type": "addition"
    },
    {
      "product": "CC(O)N=C=CO",
      "barrier": 40.8,
      "type": "addition"
    },
    {
      "product": "CC(O)OCC#N",
      "barrier": 42.0,
      "type": "addition"
    },
    {
      "product": "O=CC/N=C/CO",
      "barrier": 42.7,
      "type": "addition"
    },
    {
      "product": "C=COC(=N)CO",
      "barrier": 51.4,
      "type": "addition"
    },
    {
      "product": "OC=C=NCCO",
      "barrier": 52.6,
      "type": "addition"
    },
    {
      "product": "OCCC1=NC1O",
      "barrier": 59.1
    }
  ]
}

{
  "reactant": "C=CCN(CCl)OC(C)=O",
  "reactions_kcal_mol": [
    {
      "product": "C=CC/N=C/Cl.CC(=O)O",
      "barrier": 44.0,
      "type": "loss of acetic acid"
    },
    {
      "product": "C=C/C=N\\CCl.CC(=O)O",
      "barrier": 46.2,
      "type": "loss of acetic acid"
    },
    {
      "product": "C=C/C=N/CCl.CC(=O)O",
      "barrier": 46.8,
      "type": "loss of acetic acid"
    },
    {
      "product": "C=CC.CC(=O)O/N=C/Cl",
      "barrier": 55.8,
      "type": "loss of propene"
    }
  ]
}

{
  "reactant": "COCCC#N.S",
  "reactions_kcal_mol": [
    {
      "product": "COCCC(=N)S",
      "barrier": 48.0,
      "type": "addition"
    },
    {
      "product": "COCC=C=N.S",
      "barrier": 84.3,
      "type": "hydrogen shift, carried by another molecule"
    }
  ]
}